[R]C=C with boron trifluoride: calculated barriers for 5 substituents R (electronic energies, gas phase; relative to separate molecules; lowest routes found; from a machine-learned potential, ±0.6 kcal/mol)

R = bromo: C=CBr.FB(F)F → FCC(Br)B(F)F

| R | barrier (kcal/mol) | reaction energy (kcal/mol) |
|---|---|---|
| fluoro | 46.4 | +23.4 |
| cyanomethyl | 39.5 | +19.1 |
| bromo | 42.1 | +18.2 |
| isopropyl | 40.0 | +20.0 |
| ethynyl | 41.8 | +22.2 |